Calculated reactions (gas phase, no zero-point energy; relative to the pair in contact; products in contact; closed-shell steps only; from a machine-learned potential)

[Br-:3].c1c[nH]c([CH:1]2C[CH2:2]2)c1>>c1c[nH]c([CH-:1]C[CH2:2][Br:3])c1
broken C1-C2; formed C2-Br3
reaction energy +249 ± 9 kJ/mol; Ea = 309 ± 9 kJ/mol

[Br-:3].c1c[c:1](C2CC2)[nH:2]c1>>C(=C/[NH-:2])/C=[C:1](/C1CC1)[Br:3]
broken C1-N2; formed C1-Br3
reaction energy +280 ± 3 kJ/mol; Ea = 417 ± 9 kJ/mol

CC(=O)C[c:2]1[nH]cc[cH:1]1.[N+](=[N-:3])=[N-:4]>>CC(=O)C[C@:2]12NC=C[C@H:1]1[N:4]=N[N-:3]2
formed C1-N4, C2-N3
reaction energy +75 ± 4 kJ/mol; Ea = 197 ± 4 kJ/mol

[Br-:3].c1cc[c:2]([O:1]c2ccc[nH]2)cc1>>c1c[nH]c([O-:1])c1.c1cc[c:2]([Br:3])cc1
broken O1-C2; formed C2-Br3
reaction energy +138 ± 4 kJ/mol; Ea = 238 ± 4 kJ/mol

C[C:3]#C[c:1]1ccc[nH:2]1.[Cl-:4]>>C[C:3](=C=[C:1]=C/C=C\[NH-:2])[Cl:4]
broken C1-N2; formed C3-Cl4
reaction energy +259 ± 3 kJ/mol; Ea = 319 ± 3 kJ/mol

CC#Cc1cc[cH:2][nH:1]1.[Cl-:3]>>CC#C/C(=C/C=[CH:2]\[Cl:3])[NH-:1]
broken N1-C2; formed C2-Cl3
reaction energy +254 ± 3 kJ/mol; Ea = 419 ± 3 kJ/mol

C#CCc1ccc[nH:1]1.[NH2+]=[CH2:2]>>C#CCC1=CC=C[NH+:1]1[CH2:2]N
formed N1-C2
reaction energy +6 ± 3 kJ/mol; Ea = 26 ± 3 kJ/mol

C([CH2:1]c1ccc[nH]1)#[CH:2].[CH2:3]=[NH2+:4]>>C(=[CH:1]c1ccc[nH]1)=[CH:2][CH2:3][NH3+:4]
broken C1-H5; formed C2-C3, H5-N4
reaction energy -97 ± 3 kJ/mol; Ea = 78 ± 3 kJ/mol

C=[NH2+:4].c1c[nH][c:1](C[C:2]#[CH:3])c1>>C1=C[C:1]2(C[C:2]2=[CH2:3])[NH+]=C1.C=[NH:4]
broken N4-H5; formed C1-C2, C3-H5
reaction energy +32 ± 3 kJ/mol; Ea = 96 ± 3 kJ/mol

C#CCc1c[cH:1]c[nH:2]1.[CH2:3]=[NH2+:4]>>C#CCC1=C[CH:1]([NH2+:4][CH3:3])C=[N:2]1
broken N2-H5; formed C1-N4, H5-C3
reaction energy +41 ± 3 kJ/mol; Ea = 249 ± 3 kJ/mol

Clc1[cH:1]cc[nH:2]1.[Br-]>>ClC1=[N:2]C=C[CH2:1]1.[Br-]
broken N2-H3; formed C1-H3
reaction energy +81 ± 2 kJ/mol; Ea = 150 ± 2 kJ/mol

[Br-:3].c1c[nH][c:1]([Cl:2])c1>>[Cl-:2].c1c[nH][c:1]([Br:3])c1
broken C1-Cl2; formed C1-Br3
reaction energy +25 ± 3 kJ/mol; Ea = 240 ± 2 kJ/mol

Clc1cc[cH:2][nH:1]1.[Br-:3]>>Cl/C(=C/C=[CH:2]\[Br:3])[NH-:1]
broken N1-C2; formed C2-Br3
reaction energy +227 ± 2 kJ/mol; Ea = 412 ± 2 kJ/mol

Cl[c:2]1[cH:1]cc[nH:3]1.[Br-]>>Cl[CH:2]=[C:1]=CC=[NH:3].[Br-]
broken C1-H4, C2-N3; formed C2-H4
reaction energy +240 ± 2 kJ/mol; Ea = 416 ± 2 kJ/mol

[Cl-].c1c[c:1]([CH3:3])[nH:2]c1>>C(/C=C\[NH2:2])=[C:1]=[CH2:3].[Cl-]
broken C1-N2, C3-H4; formed N2-H4
reaction energy +163 ± 2 kJ/mol; Ea = 361 ± 2 kJ/mol

Cc1c[cH:1][cH:3][nH:2]1.[Cl-]>>CC(C=[C:1]=[CH2:3])=[NH:2].[Cl-]
broken C1-H4, N2-C3; formed C3-H4
reaction energy +181 ± 2 kJ/mol; Ea = 370 ± 2 kJ/mol

Cc1cc[cH:2][nH:1]1.[Cl-:3]>>C/C(=C/C=[CH:2]\[Cl:3])[NH-:1]
broken N1-C2; formed C2-Cl3
reaction energy +197 ± 2 kJ/mol; Ea = 382 ± 2 kJ/mol

[Br-:3].c1c[nH]c([CH2:1][Cl:2])c1>>[Cl-:2].c1c[nH]c([CH2:1][Br:3])c1
broken C1-Cl2; formed C1-Br3
reaction energy +16 ± 3 kJ/mol; Ea = 109 ± 2 kJ/mol

Clc1ccc[nH:1]1.[NH2+]=[CH2:2]>>N[CH2:2][NH+:1]1C=CC=C1Cl
formed N1-C2
reaction energy +13 ± 2 kJ/mol; Ea = 21 ± 2 kJ/mol

[Br-:4].c1cc([CH2:2][F:3])[nH:1]c1>>[FH:3].c1cc([CH2:2][Br:4])[n-:1]c1
broken N1-H5, C2-F3; formed C2-Br4, F3-H5
reaction energy +12 ± 3 kJ/mol; Ea = 111 ± 2 kJ/mol

FC[c:1]1ccc[nH:2]1.[Br-]>>FC[CH:1]1C=CC=[N:2]1.[Br-]
broken N2-H3; formed C1-H3
reaction energy +47 ± 2 kJ/mol; Ea = 119 ± 2 kJ/mol

FC[c:1]1ccc[nH:2]1.[Br-:3]>>FC/[C:1](=C\C=C/[NH-:2])[Br:3]
broken C1-N2; formed C1-Br3
reaction energy +226 ± 2 kJ/mol; Ea = 340 ± 2 kJ/mol

FC[c:1]1ccc[nH:2]1.[Br-:3]>>FC/[C:1](=C/C=C\[NH-:2])[Br:3]
broken C1-N2; formed C1-Br3
reaction energy +215 ± 2 kJ/mol; Ea = 390 ± 9 kJ/mol

F[CH2:3][c:1]1ccc[nH:2]1.[Br-]>>F[CH:3]=[C:1]=C/C=C\[NH2:2].[Br-]
broken C1-N2, C3-H4; formed N2-H4
reaction energy +171 ± 2 kJ/mol; Ea = 393 ± 2 kJ/mol

N#[C-:2].c1cc(C2CO2)[nH:1]c1>>N#[CH:2].c1cc(C2CO2)[n-:1]c1
broken N1-H3; formed H3-C2
reaction energy +23 ± 3 kJ/mol; Ea = 34 ± 3 kJ/mol

N#[C-:3].c1c[nH]c(C2[CH2:1][O:2]2)c1>>N#[C:3][CH2:1]C(c1ccc[nH]1)[O-:2]
broken C1-O2; formed C1-C3
reaction energy -80 ± 3 kJ/mol; Ea = 90 ± 3 kJ/mol

N#[C-:3].c1c[nH]c([CH:1]2C[O:2]2)c1>>N#[C:3][CH:1](C[O-:2])c1ccc[nH]1
broken C1-O2; formed C1-C3
reaction energy -26 ± 3 kJ/mol; Ea = 117 ± 3 kJ/mol

[Cl-:3].c1c[nH]c(C[O:1][CH3:2])c1>>[CH3:2][Cl:3].c1c[nH]c(C[O-:1])c1
broken O1-C2; formed C2-Cl3
reaction energy +181 ± 3 kJ/mol; Ea = 355 ± 3 kJ/mol

COC[c:1]1ccc[nH:2]1.[Cl-:3]>>COC/[C:1](=C/C=C\[NH-:2])[Cl:3]
broken C1-N2; formed C1-Cl3
reaction energy +252 ± 3 kJ/mol; Ea = 424 ± 9 kJ/mol

CO[CH2:3][c:1]1ccc[nH:2]1.[Cl-]>>CO[CH:3]=[C:1]=C/C=C\[NH2:2].[Cl-]
broken C1-N2, C3-H4; formed N2-H4
reaction energy +204 ± 3 kJ/mol; Ea = 427 ± 3 kJ/mol

COCc1cc[cH:2][nH:1]1.[Cl-:3]>>COC/C(=C/C=[CH:2]\[Cl:3])[NH-:1]
broken N1-C2; formed C2-Cl3
reaction energy +251 ± 3 kJ/mol; Ea = 450 ± 3 kJ/mol